Calculated relative energies of isomers, kJ/mol (gas phase, electronic energies; best shapes found)

C#CC(O)C(=O)Cc1ccco1 < C#C[C@@H]1O[C@@]2(CC=CO2)CC1=O < O=C1C[C@@H]2OC=C[C@H]2C=C=C1O ≈ O=C1CC2(C=C=C1O)CC=CO2 < OC1=C=COC1Cc1ccco1
0, 14 ± 2, 50 ± 2, 50 ± 2, 82 ± 2

CC(C)C1(O)CCCC1=N < CC(C)C1(O)CCC=C1N < CCCC(O)(C#N)C(C)C < CCCC(=N)C(=O)C(C)C < C=CC(O)(C(=C)N)C(C)C
0, 9 ± 3, 11 ± 3, 20 ± 3, 104 ± 3

CC(=O)CC(=O)CO < O=CCCC(=O)CO < O=C1COCC(O)C1 < O=C(/C=C/CO)CO < O=C(/C=C\CO)CO < O=C(CO)CC1CO1 < C=C(CO)OCC=O < O=C[C@@H](O)C[C@@H]1CO1 < OC/C(O)=C/C1CO1 < O/C=C(/O)CC1CO1 < O[C@@]1(C[C@H]2CO2)CO1
0, 16 ± 1, 32 ± 1, 67 ± 1, 70 ± 1, 119 ± 1, 125 ± 1, 130 ± 1, 150 ± 1, 164 ± 1, 189 ± 1

C[C@@]1(F)C[C@@H](CO)CO1 < OC[C@@H]1COC[C@@H](F)C1 < OC[C@@H]1COC[C@H](F)C1 < C=C(F)CCC(O)CO < C=C(F)CC(CO)CO
0, 46 ± 3, 47 ± 3, 77 ± 3, 90 ± 3